Computed barriers and reaction energies (electronic energies, gas phase; products apart, ions in contact; ±0.6 kcal/mol)

reactant: C1=N/[C:2](=C/[CH3:1])C[C:3](=[O:4])C1
product: C1=N[C@:2]2(C=[CH2:1])C[C@:3]2([OH:4])C1
bonds: broken C1–H5; formed C2–C3, O4–H5
reaction energy: +25.6 kcal/mol
barrier: 45.0 kcal/mol

reactant: C/[CH:1]=C1\CC(=O)[CH2:2]C=N1
product: C[CH2:1]C1=NC=[CH:2]C(=O)C1
bonds: broken C2–H3; formed C1–H3
reaction energy: -5.4 kcal/mol
barrier: 54.4 kcal/mol

reactant: C/C=C1\CC(=[O:1])[CH2:2]C=N1
product: C/C=C1\CC([OH:1])=[CH:2]C=N1
bonds: broken C2–H3; formed O1–H3
reaction energy: +4.9 kcal/mol
barrier: 64.0 kcal/mol

reactant: C/C=C1/N=C[CH2:3][C:2](=O)[CH2:1]1
product: C/C=C(/N=C\[CH:3]=[C:2]=O)[CH3:1]
bonds: broken C1–C2, C3–H4; formed C1–H4
reaction energy: +20.0 kcal/mol
barrier: 85.2 kcal/mol

reactant: O=C1C/C(=C\[CH3:1])N=[CH:2]C1
product: O=C1CC(C=[CH2:1])=N[CH2:2]C1
bonds: broken C1–H3; formed C2–H3
reaction energy: +0.6 kcal/mol
barrier: 85.5 kcal/mol


reactant: CCN[C@:1]1([Cl:2])CC=NC[C@H]1O
product: CC/[NH+]=[C:1]1/CC=NCC1O.[Cl-:2]
bonds: broken C1–Cl2
reaction energy: +9.5 kcal/mol
barrier: 20.3 kcal/mol

reactant: CCN[C@]1(Cl)C[CH:1]=N[CH2:2][C@H:3]1[OH:4]
product: CCNC(Cl)(C[CH2:1]N=[CH2:2])[CH:3]=[O:4]
bonds: broken C2–C3, O4–H5; formed C1–H5
reaction energy: +19.3 kcal/mol
barrier: 70.0 kcal/mol

reactant: CC[NH:1][C@]1(Cl)C[CH:2]=[N:3]C[C@H]1O
product: CC[N:1]1[C@]2(Cl)C[C@H:2]1[NH:3]C[C@H]2O
bonds: broken N1–H4; formed N1–C2, N3–H4
reaction energy: +14.7 kcal/mol
barrier: 73.4 kcal/mol

reactant: CCN[C@]1(Cl)C[CH:1]=[N:2]C[C@H]1O
product: CCN[C@]1(Cl)C[C:1][NH:2]C[C@H]1O
bonds: broken C1–H3; formed N2–H3
reaction energy: +32.0 kcal/mol
barrier: 83.4 kcal/mol

reactant: CCN[C@:1]1(Cl)CC=NC[C@H:2]1[OH:3]
product: CCN[CH:1](Cl)C/C=N\C[CH:2]=[O:3]
bonds: broken C1–C2, O3–H4; formed C1–H4
reaction energy: +16.0 kcal/mol
barrier: 103.7 kcal/mol

reactant: CC[NH:1][C@@:2]1(Cl)[C@H](O)CN=C[CH2:3]1
product: CC/[N:1]=[C:2](\Cl)C(O)C/N=C\[CH3:3]
bonds: broken N1–H4, C2–C3; formed C3–H4
reaction energy: +14.0 kcal/mol
barrier: 105.8 kcal/mol


reactant: C[C@@:1]1(N)N[C@@H:2]1F
product: C/[C:1](N)=[NH+]/[CH-:2]F
bonds: broken C1–C2
reaction energy: +28.1 kcal/mol
barrier: 49.4 kcal/mol

reactant: C[C@:1]1([NH2:2])[C@@H](F)[NH:3]1
product: C[C:1]1=[N:3]C1F.[NH3:2]
bonds: broken C1–N2, N3–H4; formed N2–H4
reaction energy: +19.2 kcal/mol
barrier: 52.3 kcal/mol

reactant: C[C@:1]1([NH2:2])[C@@H](F)[NH:3]1
product: C[C:1](C(F)[NH2:3])=[NH:2]
bonds: broken C1–N3, N2–H4; formed N3–H4
reaction energy: -20.2 kcal/mol
barrier: 54.2 kcal/mol